Isomers, calculated energies in eV (gas phase, no zero-point energy; best shapes found; ±0.02 eV)

CC(CN)(CC=O)C(=O)Cl  0.00
NCC1(C(=O)Cl)CCOC1  0.16
C=CC(CN)(CO)C(=O)Cl  0.64
O[C@]1(Cl)NC[C@]12CCOC2  0.94

O=C[SiH2][SiH2]CNC=S  0.00
O=C[SiH2][SiH2]C/N=C/S  0.35
C1ON2CS[SiH](C2)[SiH2]1  0.39
OC[SiH2][SiH2]/C=N/C=S  0.63
S=CN1C[SiH2][SiH2]CO1  1.23